Computed reactions, easiest found (gas phase, no zero-point energy; ±0.6 kcal/mol)

C=C1P/C(=C\N)C1C

| product | barrier (kcal/mol) | reaction energy (kcal/mol) |
|---|---|---|
| C=C1[P-][C@H](C=[NH2+])[C@@H]1C | 38.4 | 29.3 |
| C[C@H]1[C@@]2(C)P[C@]12C=N | 55.4 | 10.3 |
| C[C@H]1[C@]2(C)P[C@@]12C=N | 57.0 | 11.6 |